Easiest reactions found, calculated (electronic energies, gas phase; products apart; machine-learned potential)

O=C1C=CCC(C(=O)O)C1
- O=C1O[C@]2(O)C=CC[C@H]1C2: ΔE 25 ± 2 kJ/mol; barrier 191 ± 2 kJ/mol
- O=C1C[C@H]2C=C[C@@H]1C2(O)O: ΔE 105 ± 2 kJ/mol; barrier 256 ± 2 kJ/mol
- O=C1C[C@H]2C[C@@H](C1)C(=O)O2: ΔE -8 ± 2 kJ/mol; barrier 270 ± 2 kJ/mol
- C=CC1OC(O)=CCC1=O: ΔE 171 ± 2 kJ/mol; barrier 286 ± 2 kJ/mol
- O=C(O)C1C=C(O)C=CC1: ΔE 50 ± 2 kJ/mol; barrier 291 ± 2 kJ/mol
- O=C1O[C@H]2CC[C@@H]1CC2=O: ΔE 5 ± 2 kJ/mol; barrier 294 ± 2 kJ/mol
- O=C1C=CCCC1.O=C=O: ΔE -21 ± 2 kJ/mol; barrier 327 ± 2 kJ/mol
- O=C1C[C@H]2C=C[C@@H]1O[C@H]2O: ΔE 114 ± 2 kJ/mol; barrier 385 ± 2 kJ/mol
- OC1(O)OC2=CC1CC=C2: ΔE 319 ± 2 kJ/mol; barrier 404 ± 2 kJ/mol

* * *

CSC(=O)C(=O)C(=O)P
- CSC(=O)C(=O)P.[C-]#[O+]: ΔE -18 ± 3 kJ/mol; barrier 163 ± 3 kJ/mol
- CSC(=O)C(=O)C(O)=P: ΔE -14 ± 3 kJ/mol; barrier 202 ± 3 kJ/mol
- CSC(O)=C=O.O=C=P: ΔE 177 ± 3 kJ/mol; barrier 217 ± 3 kJ/mol
- CSC(=O)C(=O)C1OP1: ΔE 1 ± 3 kJ/mol; barrier 250 ± 9 kJ/mol
- COC(=S)C(=O)C(=O)P: ΔE 50 ± 3 kJ/mol; barrier 255 ± 3 kJ/mol
- CSC(=O)C=O.O=C=P: ΔE 32 ± 3 kJ/mol; barrier 289 ± 3 kJ/mol
- CSC1OPC(=O)C1=O: ΔE -15 ± 3 kJ/mol; barrier 305 ± 3 kJ/mol

* * *

C=C(S)C(C)(C)CN
- C=N.CC(C)=C(C)S: ΔE 86 ± 2 kJ/mol; barrier 197 ± 2 kJ/mol
- CC(=S)C(C)(C)CN: ΔE -17 ± 2 kJ/mol; barrier 217 ± 2 kJ/mol
- C#CC(C)(C)CN.S: ΔE 137 ± 2 kJ/mol; barrier 343 ± 2 kJ/mol
- C=C(S)C(C)C.C=N: ΔE 96 ± 2 kJ/mol; barrier 423 ± 3 kJ/mol

* * *

C[C@]12S[Si@@]1(C)CNC2=O
- C[C@]12S[Si@@]1(C)CN=C2O: ΔE 52 ± 3 kJ/mol; barrier 197 ± 3 kJ/mol
- C=C1C(=O)NC[Si]1(C)S: ΔE -34 ± 3 kJ/mol; barrier 200 ± 3 kJ/mol
- C[Si]1(C)CNC(=O)C1=S: ΔE 49 ± 3 kJ/mol; barrier 336 ± 3 kJ/mol
- C=[Si]1SC1(C)C(=O)NC: ΔE 196 ± 3 kJ/mol; barrier 377 ± 3 kJ/mol
- C[C@]1(C=O)S[Si@@]1(C)C=N: ΔE 109 ± 3 kJ/mol; barrier 425 ± 3 kJ/mol

* * *

CCN(C)C(S)=C(C)C
- CC[NH+](C)C([S-])=C(C)C: ΔE 48 ± 3 kJ/mol; barrier 107 ± 3 kJ/mol
- C=C.CNC(S)=C(C)C: ΔE 91 ± 3 kJ/mol; barrier 303 ± 3 kJ/mol

* * *

CCC/C(C(C)=O)=C1\CC1N
- C=C(C=N)/C(CCC)=C(/C)O: ΔE -54 ± 3 kJ/mol; barrier 81 ± 3 kJ/mol